Computed reactions, easiest found (electronic energies, gas phase; products apart; closed-shell steps only)

From NC/C=C/N(CF)N=S

| product | barrier (eV) | reaction energy (eV) | kind |
|---|---|---|---|
| NCC(/C=N/CF)N=S | 1.56 ± 0.09 | -0.28 ± 0.09 | [1,3] shift of a group |
| [NH3+]C/[C-]=C/N(CF)N=S | 2.78 ± 0.03 | 2.62 ± 0.03 | [1,3] hydrogen shift |
| FCN(CC1CN1)N=S | 3.11 ± 0.03 | 0.40 ± 0.03 |  |
| C#CCN.FC/N=N\S | 3.22 ± 0.03 | 1.64 ± 0.03 |  |

From C=C(N)S/C=C(\F)CC

| product | barrier (eV) | reaction energy (eV) | kind |
|---|---|---|---|
| CC/C(F)=C/SC(C)=N | 2.53 ± 0.03 | -0.35 ± 0.03 | [1,3] hydrogen shift |
| C=C=N.CCC(F)C=S | 2.55 ± 0.03 | 1.29 ± 0.03 |  |
| CC/C(F)=C/CC(N)=S | 2.76 ± 0.03 | -0.82 ± 0.03 | [1,3] shift of a group |
| C=C([NH-])[SH+]/C=C(\F)CC | 2.80 ± 0.03 | 2.51 ± 0.03 | [1,3] hydrogen shift |
| C#CN.CCC(F)C=S | 3.10 ± 0.03 | 1.90 ± 0.03 |  |
| C=C(N)SC=C=CC.F | 3.18 ± 0.03 | 1.15 ± 0.03 | loss of hydrogen fluoride |